Calculated reactions, lowest barriers found (electronic energies, gas phase; reactants and products apart)

C#[N+][O-].O=C/C=C\C(=O)O

| product | reaction energy (eV) | barrier (eV) |
|---|---|---|
| O=C(O)/C=C\C1OC=NO1 | -1.47 ± 0.03 | 0.60 ± 0.03 |
| O=C/C=C\C1(O)OC=NO1 | -0.96 ± 0.03 | 0.97 ± 0.03 |
| O=C/C=C\C(=O)O.[C-]#[N+]O | 0.64 ± 0.03 | 1.98 ± 0.03 |
| O=CC1C=C(O)OC=[N+]1[O-] | -0.18 ± 0.03 | 2.13 ± 0.03 |

---

C#CC/C=C\C=O.C#[N+][O-]

| product | reaction energy (eV) | barrier (eV) |
|---|---|---|
| O=C/C=C\Cc1ccno1 | -3.54 ± 0.03 | 0.57 ± 0.03 |

---

C#[N+][O-].O=C/C=C/C1CCC1

| product | reaction energy (eV) | barrier (eV) |
|---|---|---|
| O=C[C@H]1C=NO[C@@H]1C1CCC1 | -1.77 ± 0.03 | 0.58 ± 0.03 |
| C1=CC(C2CCC2)ON=CO1 | -0.91 ± 0.03 | 1.27 ± 0.03 |
| [O-][N+]1=COC=CC1C1CCC1 | -0.96 ± 0.03 | 1.68 ± 0.04 |

---

C#[N+][O-].CC(=O)/C=C/C=O

| product | reaction energy (eV) | barrier (eV) |
|---|---|---|
| CC(=O)/C=C/C1OC=NO1 | -1.42 ± 0.03 | 0.66 ± 0.03 |
| CC1=CC(C=O)ON=CO1 | -0.76 ± 0.03 | 1.30 ± 0.03 |
| C/C([O-])=C/C=C\OC=[N+]=O | 0.84 ± 0.09 | 1.37 ± 0.09 |

---

C#[N+][O-].O=C/C=C/O

| product | reaction energy (eV) | barrier (eV) |
|---|---|---|
| O=C[C@H]1C=NO[C@@H]1O | -1.81 ± 0.02 | 0.56 ± 0.03 |
| O=CC(C=O)/C=N\O | -1.43 ± 0.02 | 0.69 ± 0.03 |

---

C#[N+][O-].O=C/C=C/CCO

| product | reaction energy (eV) | barrier (eV) |
|---|---|---|
| O=C[C@H]1C=NO[C@@H]1CCO | -1.81 ± 0.03 | 0.53 ± 0.03 |
| O=C/C=C/CCO/C=N\O | -1.16 ± 0.03 | 1.17 ± 0.03 |